Calculated relative energies of isomers, kcal/mol (gas phase, electronic energies; best shapes found; from a machine-learned potential, ±0.6 kcal/mol)

C/C=C(\Br)C(C)CCC  0.0
C=C(CCC)C(Br)CC  1.5
CCC[C@H]1C[C@]1(Br)CC  8.6